Calculated reactions, lowest barriers found (gas phase, electronic energies; relative to separate molecules; products apart, ions in contact; closed-shell steps only)

CC([O-])(/C=C\B(O)O)OO
→ CC(=O)C(C=[B-](O)O)OO: barrier 28.1 ± 0.7 kcal/mol, energy change 20.4 ± 0.8 kcal/mol
→ CC([O-])(O)O/C=C\B(O)O: barrier 35.0 ± 0.8 kcal/mol, energy change -58.3 ± 0.7 kcal/mol
→ C.O=C(/C=C\B(O)O)O[O-]: barrier 36.4 ± 0.7 kcal/mol, energy change 1.4 ± 0.7 kcal/mol
→ CC(=O)C(=O)C=[B-](O)O.O: barrier 46.5 ± 2.2 kcal/mol, energy change -74.3 ± 0.7 kcal/mol

---

NC1(Br)C=CO1
→ N/C(Br)=C/C=O: barrier 10.1 ± 0.4 kcal/mol, energy change -24.0 ± 0.4 kcal/mol
→ Br.N=C1C=CO1: barrier 22.4 ± 0.4 kcal/mol, energy change 12.1 ± 0.5 kcal/mol
→ NC1=CC(Br)O1: barrier 31.7 ± 0.4 kcal/mol, energy change -4.7 ± 0.4 kcal/mol
→ C#C.NC(=O)Br: barrier 59.3 ± 0.6 kcal/mol, energy change -4.2 ± 0.4 kcal/mol

---

C=C([SiH3])C#N.NC(=O)/N=C/F
→ C=C(C#N)[SiH2]O/C(N)=N\CF: barrier 19.1 ± 0.8 kcal/mol, energy change -34.5 ± 0.8 kcal/mol
→ N#C[C@]1([SiH3])C[C@H](F)N=C(N)O1: barrier 27.1 ± 0.8 kcal/mol, energy change -10.6 ± 0.8 kcal/mol
→ N#CC([SiH3])COC(=N)/N=C/F: barrier 33.7 ± 0.8 kcal/mol, energy change 1.0 ± 0.8 kcal/mol
→ N#CC(=[SiH2])COC(N)/N=C/F: barrier 54.7 ± 0.8 kcal/mol, energy change 31.7 ± 0.8 kcal/mol

---

N#CSC(F)[SiH3]
→ F[SiH3].[CH]SC#N: barrier 35.4 ± 0.4 kcal/mol, energy change 26.6 ± 0.4 kcal/mol
→ FC[SiH2]N=C=S: barrier 44.1 ± 0.4 kcal/mol, energy change -39.3 ± 0.4 kcal/mol
→ FC([SiH3])N=C=S: barrier 61.0 ± 0.4 kcal/mol, energy change -5.4 ± 0.4 kcal/mol
→ F.N#CSC=[SiH2]: barrier 69.8 ± 0.4 kcal/mol, energy change 23.5 ± 0.4 kcal/mol

---

CCC1(Br)COCN1
→ Br.CCC1=COCN1: barrier 26.6 ± 0.6 kcal/mol, energy change 21.9 ± 0.6 kcal/mol
→ CCC(=N)COCBr: barrier 54.1 ± 0.7 kcal/mol, energy change 11.3 ± 0.6 kcal/mol
→ C=NC(Br)(CC)CO: barrier 66.1 ± 0.6 kcal/mol, energy change 6.2 ± 0.6 kcal/mol

---

CONC(C)=C=O
→ C=O.CC(=N)C=O: barrier 22.9 ± 0.5 kcal/mol, energy change -34.4 ± 0.5 kcal/mol
→ COC(=O)C(C)=N: barrier 28.0 ± 0.5 kcal/mol, energy change -68.5 ± 0.5 kcal/mol
→ C/C([O-])=C(/C)[NH+]=O: barrier 51.1 ± 0.5 kcal/mol, energy change -29.4 ± 0.5 kcal/mol
→ CO/N=C(\C)C=O: barrier 51.5 ± 0.5 kcal/mol, energy change -23.9 ± 0.5 kcal/mol

---

C=C(O)/C(N)=C(\C)F
→ CC1(F)CC(O)=C1N: barrier 38.8 ± 0.6 kcal/mol, energy change 5.0 ± 0.6 kcal/mol
→ C=C([O-])C(=[NH2+])C(C)F: barrier 40.6 ± 0.6 kcal/mol, energy change 12.8 ± 0.6 kcal/mol
→ C=C(F)/C(N)=C(\C)O: barrier 41.6 ± 0.6 kcal/mol, energy change -1.4 ± 0.6 kcal/mol
→ CC(=O)/C(N)=C(\C)F: barrier 55.3 ± 0.6 kcal/mol, energy change -10.8 ± 0.6 kcal/mol
→ C=C=C(N)C(=C)O.F: barrier 70.9 ± 0.6 kcal/mol, energy change 28.8 ± 0.6 kcal/mol
→ C=C(O)[C@]1(N)C[C@H]1F: barrier 77.8 ± 0.6 kcal/mol, energy change 14.8 ± 0.6 kcal/mol
→ C/C(F)=C/N.C=C=O: barrier 101.1 ± 0.6 kcal/mol, energy change 19.4 ± 0.6 kcal/mol

---

C/N=C(\C)C(C)(C)F
→ C=C(C)/C(C)=N/C.F: barrier 57.9 ± 0.6 kcal/mol, energy change 15.1 ± 0.6 kcal/mol
→ CN[C@]1(C)C[C@@]1(C)F: barrier 65.5 ± 0.6 kcal/mol, energy change 18.0 ± 0.6 kcal/mol
→ C=NC(C)=C(C)C.F: barrier 78.5 ± 0.7 kcal/mol, energy change 16.9 ± 0.6 kcal/mol

---

CO/C(Cl)=C(/C=N/[SiH2]O)CN
→ C=N.COC(Cl)=C=CN[SiH2]O: barrier 53.7 ± 0.8 kcal/mol, energy change 38.8 ± 0.8 kcal/mol
→ CO/C(Cl)=C1\CNC1N[SiH2]O: barrier 61.1 ± 0.8 kcal/mol, energy change 11.4 ± 0.8 kcal/mol
→ NC/C(=C/N[SiH2]O)C1(Cl)CO1: barrier 66.8 ± 0.8 kcal/mol, energy change 2.6 ± 0.8 kcal/mol
→ CC(/C=N/[SiH2]O)(CN)C(=O)Cl: barrier 69.4 ± 0.8 kcal/mol, energy change -24.2 ± 0.8 kcal/mol

---

C#C/C=C\C([O-])(OC)OC
→ [CH-]=C=CC(OC)C(=O)OC: barrier 9.5 ± 0.4 kcal/mol, energy change 1.6 ± 0.4 kcal/mol
→ COC1(OC)C=C[C-]=CO1: barrier 17.1 ± 0.4 kcal/mol, energy change 9.1 ± 0.4 kcal/mol
→ C#CC=[CH-].COC(=O)OC: barrier 29.6 ± 0.4 kcal/mol, energy change 28.7 ± 0.4 kcal/mol

---

ClC1=CC=C=N1.SSCCl
→ ClC1C=CC#[N+]1.[S-]SCCl: barrier 6.9 ± 2.1 kcal/mol, energy change -15.9 ± 2.1 kcal/mol

---

OCCC(F)OCCl
→ F.OC/C=C/OCCl: barrier 60.9 ± 0.6 kcal/mol, energy change 23.2 ± 0.6 kcal/mol
→ C=CC(F)OCCl.O: barrier 71.6 ± 0.6 kcal/mol, energy change 13.2 ± 0.6 kcal/mol
→ OC/C=C\F.OCCl: barrier 75.1 ± 0.6 kcal/mol, energy change 25.0 ± 0.6 kcal/mol
→ C=O.OCCC(F)Cl: barrier 75.2 ± 0.6 kcal/mol, energy change 18.1 ± 0.6 kcal/mol
→ CCl.O=C(F)CCO: barrier 82.4 ± 0.6 kcal/mol, energy change -7.6 ± 0.6 kcal/mol
→ C=O.CC(F)OCCl: barrier 94.8 ± 0.6 kcal/mol, energy change 19.2 ± 0.6 kcal/mol